Calculated barriers (gas phase, no zero-point energy; relative to separate molecules; closed-shell steps only; from a machine-learned potential)

reaction, barrier (kcal/mol)
C=COC1OCCC/C1=C\S >> O=CCC(S)C1=COCCC1  31 ± 1
C=COC1OCCC/C1=C\S >> C=CO[C@@H]1OCCC[C@@H]1C=S  66 ± 1
C=COC1OCCC/C1=C\S >> C=COC/C(=C/S)CCC=O  85 ± 2
C=COC1OCCC/C1=C\S >> C[C@@H]1O[C@H]2OCCC=C2[C@@H]1S  86 ± 1
B1COCCN1 >> [BH2-]1COCC=[NH+]1  59 ± 1
B1COCCN1 >> CB1NCCO1  71 ± 2
B1COCCN1 >> C=CNBCO  78 ± 1
B1COCCN1 >> CBNCC=O  84 ± 2
B1COCCN1 >> B=NCCOC  92 ± 1
B1COCCN1 >> CC1NBCO1  99 ± 1
B1COCCN1 >> C=COCBN  100 ± 1
B1COCCN1 >> C=NBCOC  117 ± 1
C=C=C(C)N(C)C(=C)O >> C=C/C(C)=N\C.C=C=O  38 ± 1
C=C=C(C)N(C)C(=C)O >> C=C1OC(C)=C(C)N1C  50 ± 1
CC[C@@H](Cl)N(C)[C@@H](Cl)Br >> CN1[C@H](Cl)CC[C@H]1Br.Cl  61 ± 1
CC[C@@H](Cl)N(C)[C@@H](Cl)Br >> C/C=C/Cl.CNC(Cl)Br  87 ± 1
OCCC=C1CCCC1 >> C=CC1CCCC1.C=O  49 ± 1
OCCC=C1CCCC1 >> C=CC=C1CCCC1.O  70 ± 1
OCCC=C1CCCC1 >> C1CCC2(C1)CCCO2  70 ± 1
OCCC=C1CCCC1 >> C1CCC(C2CCO2)C1  75 ± 1
OCCC=C1CCCC1 >> C=CCC(=C)CCCO  85 ± 2
C=C(C)C(=S)NC#CC >> C=C(C)/C(S)=N\C#CC  34 ± 1
C=C(C)C(=S)NC#CC >> C=C(C)C(=S)N=C=CC  73 ± 1
C=C(C)C(=S)NC#CC >> CC1=C=NC(=S)C1(C)C  87 ± 2
C=C/N=C1/SC[C@@]1(C)[C@@H](C)Cl >> C=C(C)C(C)Cl.C=CN=C=S  61 ± 1
CC(C)=C1NC=C1CN >> CC(C)=C=C(C=N)CN  32 ± 1
CC(C)=C1NC=C1CN >> C=C1C=NC1=C(C)C.N  68 ± 1
CC(C)=C1NC=C1CN >> CC(C)C1=NC=C1CN  72 ± 1
C/N=C(/C)SC.C=C1N[SiH2]1 >> CNC(C)(CC1=N[SiH2]1)SC  28 ± 1
C/N=C(/C)SC.C=C1N[SiH2]1 >> CNC(C)(CC1=[SiH]N1)SC  35 ± 1
C/N=C(/C)SC.C=C1N[SiH2]1 >> C=N[C@@](C)(SC)[C@]1(C)N[SiH2]1  41 ± 1
C/N=C(/C)SC.C=C1N[SiH2]1 >> C=C(SC)N(C)C1(C)N[SiH2]1  43 ± 1
CCC(COC=N)/C(C)=C/N >> CCC(CO)/C(C)=C/N.[C-]#[NH+]  80 ± 1
CCC(COC=N)/C(C)=C/N >> CCC(C)/C(C)=C/N.N=C=O  91 ± 1
O=C(F)S.SNN1[C@@H]2C[C@@H]21 >> F.O=C=S.SNN1[C@@H]2C[C@@H]21  22 ± 1
O=C(F)S.SNN1[C@@H]2C[C@@H]21 >> O[C@@](F)(S)SNN1[C@@H]2C[C@@H]21  44 ± 1
C=C(N)/C=N/N.OCSC[SiH3] >> CC(N)(/C=N/N)OCSC[SiH3]  33 ± 1
C=C(N)/C=N/N.OCSC[SiH3] >> NN/C=C(\N)C[SiH2]CSCO  63 ± 1